Calculated reaction energies (gas phase, no zero-point energy; reactants and products apart; closed-shell steps only; from a machine-learned potential, ±0.6 kcal/mol)

Reactions of CC(=O)C(=O)N(C)CF
* C=C([O-])/C(O)=[N+](\C)CF, ΔE 43 kcal/mol  ([1,4] hydrogen shift)
* CC(=O)N(C)CF.[C-]#[O+], ΔE 0 kcal/mol  (loss of carbon monoxide)
* C=C(O)C(=O)N(C)CF, ΔE 9 kcal/mol  ([1,3] hydrogen shift)
* C=NCF.CC(O)=C=O, ΔE 58 kcal/mol
* C/N=C\F.CC(O)=C=O, ΔE 53 kcal/mol

Reactions of C#COC.N=CCC1=CN1
* C=C(OC)C1N=C1CC=N, ΔE -88 kcal/mol  (addition)
* CNC(C=C=O)CC1=CN1, ΔE -58 kcal/mol

Reactions of C=C(C)[C@@H]1[C@H]2[C@@H](C(N)=O)[C@@H]12
* C=C(C)[C@H]1C[C@@H]1[C@H]1OC1=N, ΔE 17 kcal/mol

Reactions of CC1(C)C(=N)CC(=O)C1(C)N
* CC1(C)C(N)=CC(=O)C1(C)N, ΔE -7 kcal/mol  ([1,3] hydrogen shift)
* CC(=N)C(C)(C)C(=N)CC=O, ΔE 18 kcal/mol
* C=C(C)C(C)(N)C(=O)CC=N, ΔE 24 kcal/mol
* CC(C)C(C)(N)C(=O)CC#N, ΔE 4 kcal/mol

Reactions of CC1=C(F)CCNC1
* C=C/C(F)=C(/C)CN, ΔE 14 kcal/mol
* C=NCC(C)C(=C)F, ΔE 18 kcal/mol
* C=C(C)C(F)CC=N, ΔE 10 kcal/mol
* CC1=C=CCNC1.F, ΔE 53 kcal/mol  (loss of hydrogen fluoride)
* C/C=C(/F)C1(C)CN1, ΔE 25 kcal/mol
* C=NC/C(C)=C(\C)F, ΔE 17 kcal/mol

Reactions of FC(F)(F)O[C@@H]1[C@H]2[C@@H](c3cccs3)[C@@H]12
* FC(F)(F)OC1C=C(c2cccs2)C1, ΔE -24 kcal/mol
* FC(F)(F)OC1=CC(c2cccs2)C1, ΔE -20 kcal/mol

Reactions of C=C/N=C(/Cl)C(C)=O
* CC1=C(Cl)N=CCO1, ΔE -2 kcal/mol  (ring closure (ring of 6))
* C=C1OC(C)N=C1Cl, ΔE -12 kcal/mol
* C=C1OCCN=C1Cl, ΔE -3 kcal/mol

Reactions of CC(C)(C)[C@@H]1[C@H]2[C@@H](N)[C@H]21
* CC(C)(C)[C@H]1C[C@@H]1C=N, ΔE -25 kcal/mol
* CC(C)(C)/C=C/C=C/N, ΔE -32 kcal/mol
* CC(C)(C)C1=CC(N)C1, ΔE -20 kcal/mol
* CC(C)(C)C1=CC1[CH-][NH3+], ΔE 68 kcal/mol